Lowest calculated barriers found (gas phase, electronic energies; reactants and products apart; machine-learned potential)

C/C=C/C(F)=S.COCP

| product | barrier (kcal/mol) | reaction energy (kcal/mol) | kind |
|---|---|---|---|
| C/C=C/C(F)(S)PCOC | 42.8 ± 2.1 | -12.2 ± 0.7 | addition |
| C/C=C/C=S.COCPF | 59.0 ± 0.7 | -16.4 ± 0.7 |  |
| C/C=C/[C@](F)(S)[C@H](P)OC | 65.6 ± 0.7 | -13.4 ± 0.7 | addition |